Easiest reactions found, calculated (electronic energies, gas phase; reactants and products apart; closed-shell steps only)

Start: C=C=C/C=C/C.N#CC12[C]NN1P2
* C=C1C=C[C@H](C)N=C1[C@]12[C]NN1P2, barrier 20.6 ± 0.9 kcal/mol, ΔE = -45.8 ± 0.9 kcal/mol  ([4+2] cycloaddition)
* C=C/C=C\[C@H](C)P1N2N[C][C@@]21C#N, barrier 20.8 ± 0.9 kcal/mol, ΔE = -41.0 ± 0.9 kcal/mol  (addition)
* C=C=C[C@H](C=C)C(=N)[C@@]12[C]NN1P2, barrier 37.0 ± 0.9 kcal/mol, ΔE = -3.6 ± 0.9 kcal/mol  (addition)

Start: N#CCC(C[SiH3])CCS
* SCCC1CC=N[SiH2]C1, barrier 66.6 ± 0.6 kcal/mol, ΔE = -15.0 ± 0.6 kcal/mol
* [SiH3]CC1C[C]NSCC1, barrier 67.7 ± 0.7 kcal/mol, ΔE = 48.3 ± 0.6 kcal/mol
* C=CC(C[SiH3])CC#N.S, barrier 75.5 ± 0.6 kcal/mol, ΔE = 21.2 ± 0.6 kcal/mol  (loss of hydrogen sulfide)
* C=S.CC(C[SiH3])CC#N, barrier 82.0 ± 0.6 kcal/mol, ΔE = 26.1 ± 0.6 kcal/mol
* C[C@H](CC#N)C[C@@H]([SiH3])S, barrier 90.7 ± 0.6 kcal/mol, ΔE = -0.9 ± 0.6 kcal/mol
* C[C@H](CC#N)[C@H]([SiH3])CS, barrier 109.7 ± 0.6 kcal/mol, ΔE = 1.4 ± 0.6 kcal/mol

Start: O/C(F)=C1\CCCCO1
* F.O=C=C1CCCCO1, barrier 56.1 ± 0.6 kcal/mol, ΔE = 19.6 ± 0.6 kcal/mol  (loss of hydrogen fluoride)
* O=C(F)C1CCCCO1, barrier 57.1 ± 0.6 kcal/mol, ΔE = -24.6 ± 0.6 kcal/mol  ([1,3] hydrogen shift)
* C=CCCC(=O)C(O)F, barrier 61.4 ± 0.6 kcal/mol, ΔE = -6.7 ± 0.6 kcal/mol
* C=C(OCCC)C(=O)F, barrier 75.3 ± 0.7 kcal/mol, ΔE = -9.3 ± 0.6 kcal/mol
* OC(F)C1=[O+][CH-]CCC1, barrier 80.0 ± 2.1 kcal/mol, ΔE = 37.4 ± 0.7 kcal/mol  ([1,4] hydrogen shift)
* OCCCC=C=C(O)F, barrier 87.0 ± 0.6 kcal/mol, ΔE = 28.3 ± 0.6 kcal/mol

Start: O=C=C(F)C1=NCC1
* O=C1C(F)=C2CCN12, barrier 21.9 ± 0.6 kcal/mol, ΔE = 16.1 ± 0.6 kcal/mol  (ring closure (ring of 4))
* C=NC(=C)C(F)=C=O, barrier 35.0 ± 0.6 kcal/mol, ΔE = -3.2 ± 0.6 kcal/mol  (ring opening)
* O[C]/C(F)=C1/CC=N1, barrier 76.5 ± 0.6 kcal/mol, ΔE = 41.2 ± 0.6 kcal/mol  ([1,6] hydrogen shift)
* O=C/C(F)=C1\CC=N1, barrier 78.8 ± 0.6 kcal/mol, ΔE = -8.0 ± 0.6 kcal/mol  ([1,5] hydrogen shift)